Isomers, calculated energies in kJ/mol (gas phase, no zero-point energy; best shapes found; ±3 kJ/mol)

CN[C@]1(N)CC[C@@](C)(F)N1 ≈ CCC(C)(F)NC(=N)NC < CCC(C)(F)/N=C(\[NH-])[NH2+]C < CCC(C)(F)[NH2+]C(=N)[N-]C
0, 0, 125, 136

C/C(C#CC=O)=C\F < C/C(=C\F)C1=CC1=O < CC1=C=C=COC1F < C/C(C#C[C]O)=C\F
0, 18, 165, 190